Computed barriers for different R in [R]C=CC=C with hydrogen cyanide (addition) (gas phase, electronic energies; relative to separate molecules; lowest routes found; ±3 kJ/mol)

R = 2-thienyl: C#N.C=C/C=C/c1cccs1 → C/C=C\C(C#N)c1cccs1

barrier, reaction energy (kJ/mol)
R = dihydroxyboryl, 144, -112
R = H, 145, -113
R = propargyl, 148, -104
R = hydroxy, 159, -79
R = trifluoromethoxy, 164, -83
R = 4-pyridyl, 171, -88
R = 2-thienyl, 174, -77